Calculated reactions, lowest barriers found (gas phase, no zero-point energy; relative to separate molecules; products apart, ions in contact; closed-shell steps only)

**C=C1C=C(C(S)OC)CC1**
* C=C1C=C(C=S)CC1.CO, activation energy 39.6 ± 0.7 kcal/mol, reaction energy 10.8 ± 0.7 kcal/mol  (loss of methanol)
* CO[C@@H]1S[C@@]12C=C(C)CC2, activation energy 51.5 ± 0.7 kcal/mol, reaction energy -4.0 ± 0.7 kcal/mol
* CO/C=C1/C=C(CS)CC1, activation energy 61.0 ± 2.2 kcal/mol, reaction energy -0.6 ± 0.7 kcal/mol  ([1,5] shift of a group)
* COC(S)C1=CCC(C)=C1, activation energy 77.4 ± 0.7 kcal/mol, reaction energy -1.8 ± 0.7 kcal/mol  ([1,5] hydrogen shift)

**CN(CN)[C@@]1(C)[SiH2][C@H]1CCF**
* C=N.CN[C@@]1(C)[SiH2][C@H]1CCF, activation energy 54.5 ± 0.8 kcal/mol, reaction energy 20.2 ± 0.8 kcal/mol
* C/N=C(\C)C(CCF)[SiH2]CN, activation energy 58.0 ± 0.8 kcal/mol, reaction energy -25.7 ± 0.8 kcal/mol

**C1N=C1N1NS1.NC(=O)CC=S**
* NC(=O)/C=C\SC1(N2NS2)CN1, activation energy 12.2 ± 0.8 kcal/mol, reaction energy -35.2 ± 0.8 kcal/mol  (addition)
* NC(=O)/C=C/SN1CC1N1NS1, activation energy 26.0 ± 0.8 kcal/mol, reaction energy -26.2 ± 0.8 kcal/mol  (addition)

**COC(C)(F)N1C=CCN1**
* C=C(OC)N1C=CCN1.F, activation energy 40.9 ± 0.7 kcal/mol, reaction energy 21.1 ± 0.7 kcal/mol  (loss of hydrogen fluoride)
* C1=NNCC1.C=C(F)OC, activation energy 59.3 ± 0.7 kcal/mol, reaction energy 16.7 ± 0.7 kcal/mol
* C1=CNNC1.C=C(F)OC, activation energy 76.4 ± 0.7 kcal/mol, reaction energy 29.9 ± 0.7 kcal/mol
* CC(=O)N1C=CCN1.CF, activation energy 77.2 ± 0.7 kcal/mol, reaction energy 0.8 ± 0.7 kcal/mol  (loss of fluoromethane)

**C=C(C)/C(=C/O)C(N)N**
* CC1=C(C(N)N)C(O)C1, activation energy 43.1 ± 0.6 kcal/mol, reaction energy 11.3 ± 0.6 kcal/mol  (ring closure (ring of 4))
* C=C(C)/C(C=N)=C/O.N, activation energy 63.9 ± 0.6 kcal/mol, reaction energy 5.6 ± 0.6 kcal/mol  (loss of ammonia)
* CC(C)=C=CO.N=CN, activation energy 66.2 ± 0.6 kcal/mol, reaction energy 29.4 ± 0.6 kcal/mol
* C=C(C)/C=C/O.N=CN, activation energy 71.8 ± 0.7 kcal/mol, reaction energy 13.1 ± 0.6 kcal/mol
* CC(C)=C(C=O)C(N)N, activation energy 81.3 ± 2.1 kcal/mol, reaction energy -4.0 ± 0.6 kcal/mol  ([1,5] hydrogen shift)

**CNC(Br)C=C=O**
* CN/C=C/C#[O+].[Br-], activation energy 12.3 ± 0.5 kcal/mol, reaction energy -2.2 ± 0.5 kcal/mol  (dissociation)
* CNC(=O)/C=C/Br, activation energy 36.6 ± 0.5 kcal/mol, reaction energy -17.0 ± 0.5 kcal/mol  ([1,3] shift of a group)
* Br.C=N/C=C/C=O, activation energy 52.0 ± 0.5 kcal/mol, reaction energy 16.7 ± 0.5 kcal/mol  (loss of hydrogen bromide)
* C#CO.C/N=C/Br, activation energy 60.0 ± 0.6 kcal/mol, reaction energy 56.0 ± 0.5 kcal/mol
* CN1C(=O)CC1Br, activation energy 67.0 ± 0.5 kcal/mol, reaction energy -16.6 ± 0.5 kcal/mol

**CC[C@@H]1CC[C@H](C)[C@@H](N)C1**
* CCC1CC=C(C)CC1.N, activation energy 78.6 ± 0.7 kcal/mol, reaction energy 12.1 ± 0.7 kcal/mol  (loss of ammonia)

**CCC(=O)C(=O)/N=C1\CC1C**
* C=C/C(C)=N/C(=O)C(=O)CC, activation energy 54.0 ± 2.1 kcal/mol, reaction energy -23.5 ± 0.8 kcal/mol
* CCC=C=NC(=O)C(=O)CC, activation energy 58.3 ± 0.8 kcal/mol, reaction energy -9.2 ± 0.8 kcal/mol
* C=C.CC1C/C1=N\C(=O)C=O, activation energy 79.7 ± 0.8 kcal/mol, reaction energy 34.4 ± 0.8 kcal/mol  (loss of ethylene)

**CC(CS)N(C)C**
* C/C=C\S.CNC, activation energy 60.6 ± 0.5 kcal/mol, reaction energy 19.5 ± 0.5 kcal/mol  (loss of dimethylamine)
* C=S.CCN(C)C, activation energy 79.3 ± 0.5 kcal/mol, reaction energy 28.1 ± 0.5 kcal/mol

**C[C@@H]1CS[C@@](N)(NO)C1**
* CC(CS)CC(=N)NO, activation energy 32.5 ± 0.6 kcal/mol, reaction energy 7.5 ± 0.6 kcal/mol
* CC(CS)C/C(N)=N\O, activation energy 41.4 ± 0.6 kcal/mol, reaction energy 1.2 ± 0.6 kcal/mol
* C[C@@H]1CSN[C@@](N)(O)C1, activation energy 43.0 ± 0.6 kcal/mol, reaction energy -33.5 ± 0.6 kcal/mol
* CC(/C=C(/N)NO)CS, activation energy 56.1 ± 0.7 kcal/mol, reaction energy 17.8 ± 0.6 kcal/mol
* CC1CS/C(=N/O)C1.N, activation energy 58.2 ± 0.6 kcal/mol, reaction energy 3.4 ± 0.6 kcal/mol  (loss of ammonia)

**CC1=NOC=CC1**
* C=CC=O.CC#N, activation energy 24.0 ± 0.5 kcal/mol, reaction energy -18.0 ± 0.5 kcal/mol  (retro-[4+2] cycloaddition)
* CC1=CC=C[OH+][N-]1, activation energy 56.2 ± 0.5 kcal/mol, reaction energy 51.5 ± 0.5 kcal/mol  (hydrogen shift)
* C=C1CC=CON1, activation energy 68.3 ± 0.5 kcal/mol, reaction energy 14.9 ± 0.5 kcal/mol  ([1,3] hydrogen shift)
* C/N=C1\CC=CO1, activation energy 70.9 ± 0.5 kcal/mol, reaction energy -23.8 ± 0.5 kcal/mol
* C=C1CCC2ON12, activation energy 86.2 ± 0.5 kcal/mol, reaction energy 15.0 ± 0.5 kcal/mol

**NC1(O)CC=C(O)NC1**
* N.O=C1CC=C(O)NC1, activation energy 40.2 ± 0.6 kcal/mol, reaction energy 12.5 ± 0.6 kcal/mol  (loss of ammonia)
* NC1(O)CC=C([O-])[NH2+]C1, activation energy 41.6 ± 0.6 kcal/mol, reaction energy 19.1 ± 0.6 kcal/mol  ([1,3] hydrogen shift)
* N=C1CC=C(O)NC1.O, activation energy 57.2 ± 0.6 kcal/mol, reaction energy 16.1 ± 0.6 kcal/mol  (loss of water)
* NC1=CC=C(O)NC1.O, activation energy 62.4 ± 0.6 kcal/mol, reaction energy 16.1 ± 0.6 kcal/mol  (loss of water)
* NC1(O)CC=C([OH2+])[N-]C1, activation energy 68.0 ± 0.6 kcal/mol, reaction energy 64.9 ± 0.6 kcal/mol  ([1,3] hydrogen shift)
* C=CC(O)NCC(N)=O, activation energy 73.2 ± 0.6 kcal/mol, reaction energy 4.1 ± 0.6 kcal/mol
* C/C=C(/O)NCC(N)=O, activation energy 77.1 ± 0.7 kcal/mol, reaction energy -1.7 ± 0.6 kcal/mol
* CN/C(O)=C\CC(N)=O, activation energy 77.9 ± 0.6 kcal/mol, reaction energy -2.0 ± 0.6 kcal/mol